Loss of ammonia, calculated barrier and reaction energy (electronic energies, gas phase; products apart; closed-shell steps only; machine-learned potential, ±0.03 eV)

(barrier, reaction energy; eV)
CC(N)(N)CN=N>>C/C(N)=C/N=N.N  2.52  0.29
C[C@H]1C[C@@H](N)O[C@@H]1C>>C[C@H]1C=CO[C@@H]1C.N  3.11  0.84
CNC(C)(N)NC>>C/N=C(\C)NC.N  2.25  0.13
C=NCC[C@](C)(CF)[C@H](N)O>>C=NCCC(C)(C=O)CF.N  1.94  0.56
NC(O)(/C=C/O)CS>>N.O=C(/C=C/O)CS  1.68  0.20
CN[C@]1(N)C[C@H](O)[C@@]1(O)CCl>>C/N=C1\C[C@H](O)[C@@]1(O)CCl.N  2.66  0.74
C[C@]1(N)C[C@](CO)(NO)CN1>>CC1=CC(CO)(NO)CN1.N  2.79  0.65
C=C(Cl)P1C[C@H](C)C[C@@H]1N>>C=C(Cl)P1C=CC(C)C1.N  3.06  0.53
C/N=C(/CN)C(C)F>>C=NC(=C)C(C)F.N  3.46  0.59
C=C(N=C=NC)OC(N)O>>C=C(N=C=NC)OC=O.N  1.68  0.11
CC(/C=N/N)=C(\C)C(O)=S>>C/C(C#N)=C(\C)C(O)=S.N  2.65  -0.72
N[C@H](O)[C@@H]1CPC1=O>>N.O=CC1CPC1=O  1.72  0.58
CC(CC=N)C(N)=O>>CC1CC=NC1=O.N  2.79  0.61
CC(C)(N)OCC(=O)Cl>>C=C(C)OCC(=O)Cl.N  3.26  0.87
C/C(=C/ON)CCN(C)N>>C/N=C/C/C(C)=C\ON.N  3.54  -0.58